Calculated reactions and barriers (electronic energies, gas phase; reactants and products apart; closed-shell steps only)

reactant: C=CC(=[CH2:1])[O:2][CH2:3][CH2:4]C
product: C=CC([CH3:1])=[O:2].C[CH:4]=[CH2:3]
bonds: broken O2–C3, C4–H5; formed C1–H5
reaction energy: 6.4 ± 0.3 kcal/mol
barrier: 49.3 ± 0.3 kcal/mol

reactant: C=[C:2](C=[CH2:1])[O:3][CH2:4]CC
product: C=[C:2]=C[CH3:1].CC[CH:4]=[O:3]
bonds: broken C2–O3, C4–H5; formed C1–H5
reaction energy: 22.8 ± 0.3 kcal/mol
barrier: 64.3 ± 0.3 kcal/mol

reactant: C=C[C:1](OCC[CH3:3])=[CH2:2]
product: C=C[C:1]1([CH3:2])OCC[CH2:3]1
bonds: broken C3–H4; formed C1–C3, C2–H4
reaction energy: -11.9 ± 0.3 kcal/mol
barrier: 68.3 ± 2.0 kcal/mol

reactant: C=C[C:1](=[CH2:2])[O:3]CCC
product: C=C[C:1]#[CH:2].CCC[OH:3]
bonds: broken C1–O3, C2–H4; formed O3–H4
reaction energy: 36.2 ± 0.3 kcal/mol
barrier: 82.8 ± 0.3 kcal/mol

reactant: C=[CH:1][C:2](=C)[O:3]CCC
product: C=[C:1]=[C:2]=C.CCC[OH:3]
bonds: broken C1–H4, C2–O3; formed O3–H4
reaction energy: 44.5 ± 0.4 kcal/mol
barrier: 91.5 ± 0.3 kcal/mol

reactant: C=C(OCC[CH3:3])[CH:2]=[CH2:1]
product: C=C1OCC[CH2:3][CH2:1][CH2:2]1
bonds: broken C3–H4; formed C1–C3, C2–H4
reaction energy: -12.5 ± 0.3 kcal/mol
barrier: 99.6 ± 0.4 kcal/mol

reactant: C/[C:2](N)=C(/CCN)N=[CH2:1]
product: C[C:2]1(N)C(CCN)=N[CH2:1]1
bonds: formed C1–C2
reaction energy: 4.8 ± 0.6 kcal/mol
barrier: 32.5 ± 0.7 kcal/mol

reactant: NCC/C(N=[CH2:1])=C(\N)[CH3:2]
product: NCC/C(=N/[CH3:1])C(N)=[CH2:2]
bonds: broken C2–H3; formed C1–H3
reaction energy: 0.7 ± 0.6 kcal/mol
barrier: 39.8 ± 0.6 kcal/mol

reactant: CCC(=[CH2:1])[C:2](C)(O)[CH2:3][NH2:4]
product: CC/C([CH3:1])=[C:2](/C)O.[CH2:3]=[NH:4]
bonds: broken C2–C3, N4–H5; formed C1–H5
reaction energy: 21.3 ± 0.6 kcal/mol
barrier: 52.1 ± 0.6 kcal/mol

reactant: CC[C:2](C(O)(CN)[CH3:3])=[CH2:1]
product: CC[C@@:2]1([CH3:1])[C@](O)(CN)[CH2:3]1
bonds: broken C3–H4; formed C1–H4, C2–C3
reaction energy: 6.8 ± 0.6 kcal/mol
barrier: 80.4 ± 2.1 kcal/mol

reactant: C=[C:1](CC)[C:2](C)(CN)[OH:3]
product: C=[CH:1]CC.C[C:2](CN)=[O:3]
bonds: broken C1–C2, O3–H4; formed C1–H4
reaction energy: 12.6 ± 0.6 kcal/mol
barrier: 92.3 ± 0.7 kcal/mol

reactant: C=C(CC)[C:1](C)([OH:2])[CH2:3]N
product: C=C(CC)[C:1](C)=[O:2].N[CH3:3]
bonds: broken C1–C3, O2–H4; formed C3–H4
reaction energy: 10.9 ± 0.6 kcal/mol
barrier: 92.7 ± 0.6 kcal/mol

reactant: C=C(CC)[C:1](C)(O)[CH2:2][NH2:3]
product: C=C(CC)[CH:1](C)O.[CH2:2]=[NH:3]
bonds: broken C1–C2, N3–H4; formed C1–H4
reaction energy: 27.1 ± 0.6 kcal/mol
barrier: 103.8 ± 0.6 kcal/mol

reactant: O=[N:1][CH:2]1[CH:3]=C(Br)[O:4][O:5]1
product: O=[N:1][CH:3](C(Br)=[O:4])[CH:2]=[O:5]
bonds: broken N1–C2, O4–O5; formed N1–C3
reaction energy: -68.7 ± 0.6 kcal/mol
barrier: 12.3 ± 2.1 kcal/mol

reactant: COC(C#C[OH:2])=[O:1]
product: COC(=C=C=[O:2])[OH:1]
bonds: broken O2–H3; formed O1–H3
reaction energy: -11.2 ± 0.3 kcal/mol
barrier: 37.1 ± 0.3 kcal/mol

reactant: O=[C:3](C#[C:4]O)[O:2][CH3:1]
product: O=[C:3]=C=[CH:4]O.[CH2:1]=[O:2]
bonds: broken C1–H5, O2–C3; formed C4–H5
reaction energy: 13.6 ± 0.3 kcal/mol
barrier: 51.5 ± 0.3 kcal/mol

reactant: COC(=O)[C:1]#C[OH:2]
product: COC(=O)[CH:1]=C=[O:2]
bonds: broken O2–H3; formed C1–H3
reaction energy: -37.8 ± 0.3 kcal/mol
barrier: 61.1 ± 0.3 kcal/mol

reactant: C1SC1O[N:2]=[CH2:1].C[SiH:3](C)CN
product: C[Si:3](C)(CN)[N:2](OC1CS1)[CH3:1]
bonds: broken Si3–H4; formed C1–H4, N2–Si3
reaction energy: -33.1 ± 0.8 kcal/mol
barrier: 48.6 ± 0.8 kcal/mol

reactant: C=[N:1][O:2]C1CS1.C[SiH:3](C)CN
product: C=[NH:1].C[Si:3](C)(CN)[O:2]C1CS1
bonds: broken N1–O2, Si3–H4; formed N1–H4, O2–Si3
reaction energy: -66.1 ± 0.8 kcal/mol
barrier: 62.1 ± 2.2 kcal/mol

reactant: C[C@@H:4]([C@H:2]1[BH2-:1][NH2+:3]1)[Cl:5]
product: C/[CH:4]=[CH:2]\[NH:3][BH2:1].[ClH:5]
bonds: broken B1–C2, N3–H6, C4–Cl5; formed Cl5–H6
reaction energy: -7.2 ± 0.4 kcal/mol
barrier: 29.2 ± 0.4 kcal/mol

reactant: C[C@@H:3]([C@@H:2]1[NH2+][BH2-:1]1)[Cl:4]
product: C/[CH:3]=[CH:2]/[NH2+][BH2-:1][Cl:4]
bonds: broken B1–C2, C3–Cl4; formed B1–Cl4
reaction energy: -22.1 ± 0.4 kcal/mol
barrier: 44.1 ± 0.4 kcal/mol

reactant: C[C@H](Cl)[C@H]1[BH2-:1][NH2+:2]1
product: C[C@H](Cl)[C@H]1[BH:1][NH:2]1.[H:3][H:4]
bonds: broken B1–H3, N2–H4; formed H3–H4
reaction energy: 30.4 ± 0.4 kcal/mol
barrier: 50.5 ± 0.5 kcal/mol

reactant: C[C@H:3](Cl)[C@H:1]1[BH2-][NH2+:2]1
product: C/[C:3](Cl)=[CH:1]/[BH2-][NH3+:2]
bonds: broken C1–N2, C3–H4; formed N2–H4
reaction energy: -6.9 ± 0.4 kcal/mol
barrier: 58.9 ± 0.4 kcal/mol

reactant: C[C@H](Cl)[C@H:2]1[BH2-:1][NH2+:3]1
product: CC(Cl)[CH2:2][NH:3][BH2:1]
bonds: broken B1–C2, N3–H4; formed C2–H4
reaction energy: -24.6 ± 0.4 kcal/mol
barrier: 60.7 ± 0.4 kcal/mol

reactant: Cl[C@H:3]([C@@H:2]1[NH2+][BH2-:1]1)[CH3:4]
product: Cl/[CH:3]=[CH:2]\[NH2+][BH2-:1][CH3:4]
bonds: broken B1–C2, C3–C4; formed B1–C4
reaction energy: 10.2 ± 0.4 kcal/mol
barrier: 85.1 ± 0.4 kcal/mol

reactant: CC(=O)[CH:3]([N:2](C)C(C=O)=[CH2:1])[CH3:4]
product: C/[N:2]=C(\C=O)[CH3:1].CC(=O)[CH:3]=[CH2:4]
bonds: broken N2–C3, C4–H5; formed C1–H5
reaction energy: 21.3 ± 0.8 kcal/mol
barrier: 57.2 ± 0.8 kcal/mol

reactant: CC(N(C)C(C=[O:2])=[CH2:1])[C:3](C)=[O:4]
product: C[C@@H]1N(C)C2=C[O:2][C@:3]1(C)[O:4][CH2:1]2
bonds: formed C1–O4, O2–C3
reaction energy: 58.2 ± 0.8 kcal/mol
barrier: 63.0 ± 0.8 kcal/mol

reactant: C=C(C=O)N(C)C(C)C([CH3:1])=[O:2]
product: C=C(C=O)N(C)C(C)C(=[CH2:1])[OH:2]
bonds: broken C1–H3; formed O2–H3
reaction energy: 15.5 ± 0.8 kcal/mol
barrier: 73.9 ± 0.8 kcal/mol

reactant: C=C(C=O)N(C)[CH:1](C)[C:2](=O)[CH3:3]
product: C=C(C=O)N(C)[C:1](C)=[C:2]=O.[CH4:3]
bonds: broken C1–H4, C2–C3; formed C3–H4
reaction energy: 30.9 ± 0.8 kcal/mol
barrier: 93.3 ± 0.8 kcal/mol